Calculated start, saddle point and product (gas phase, electronic energies; from a machine-learned potential, ±0.7 kcal/mol)

C=C/N=C\C1(O)C=NC1 → C=C/N=C\C(O)=C/N=C (ring opening)

17
reactant, positions in Å
C -1.076 -1.647 -1.588
C 0.257 -1.579 -1.483
N 0.954 -1.559 -0.273
C 0.960 -0.578 0.531
C 0.343 0.795 0.389
O 0.069 1.210 -0.912
C 1.062 1.842 1.207
N 0.212 1.995 2.160
C -0.738 1.051 1.502
H -1.708 -1.626 -0.711
H -1.539 -1.781 -2.552
H 0.890 -1.668 -2.358
H 1.469 -0.732 1.481
H -0.370 0.489 -1.379
H 2.020 2.337 1.097
H -1.615 1.560 1.110
H -1.026 0.211 2.134

17
transition state, 20.4 kcal/mol above the reactant
C -1.094 -1.415 -1.774
C 0.207 -1.622 -1.518
N 0.803 -1.576 -0.258
C 0.836 -0.548 0.500
C 0.463 0.848 0.208
O 0.240 1.239 -1.059
C 0.925 1.843 1.148
N 0.410 1.609 2.323
C -0.692 0.844 1.979
H -1.780 -1.119 -0.993
H -1.486 -1.590 -2.764
H 0.865 -1.979 -2.300
H 1.250 -0.677 1.496
H 0.068 0.461 -1.612
H 1.631 2.635 0.928
H -1.474 1.325 1.409
H -1.005 0.043 2.641

17
product, -9.5 kcal/mol relative to the reactant
C -0.964 -1.002 -2.332
C 0.193 -1.481 -1.855
N 0.499 -1.643 -0.504
C 0.563 -0.683 0.338
C 0.544 0.765 0.109
O 0.736 1.270 -1.142
C 0.519 1.657 1.126
N 0.481 1.357 2.489
C -0.464 0.635 2.940
H -1.735 -0.638 -1.666
H -1.167 -1.023 -3.392
H 0.930 -1.905 -2.526
H 0.716 -0.969 1.373
H 0.415 0.627 -1.788
H 0.648 2.704 0.888
H -1.285 0.282 2.312
H -0.460 0.368 3.990

Bond lengths, start to saddle to product (Å; atoms in order): C5–C9 1.57, 2.11, 3.01


CS[C@@](C)(O)[C@@](C)(N)Br → CSC(C)(O)C(C)=[NH2+].[Br-] (dissociation)

21
reactant, positions in Å
C -2.104 0.276 1.739
S -0.703 -0.861 1.647
C -0.128 -0.598 -0.093
C 0.311 -1.959 -0.610
O -1.174 -0.092 -0.895
C 0.971 0.498 -0.169
C 1.333 0.878 -1.591
N 0.593 1.640 0.564
Br 2.674 -0.310 0.630
H -2.399 0.286 2.786
H -1.820 1.275 1.424
H -2.938 -0.073 1.139
H 0.782 -1.863 -1.588
H 1.004 -2.445 0.069
H -0.572 -2.590 -0.703
H -1.801 -0.806 -1.032
H 0.457 1.309 -2.069
H 2.137 1.612 -1.572
H 1.673 0.019 -2.160
H 1.276 2.379 0.470
H 0.468 1.418 1.543

21
transition state, 13.3 kcal/mol above the reactant
C -2.231 0.579 1.502
S -1.039 -0.773 1.576
C -0.281 -0.654 -0.086
C 0.493 -1.951 -0.295
O -1.256 -0.465 -1.086
C 0.640 0.553 -0.229
C 0.949 1.068 -1.584
N 0.947 1.234 0.822
Br 3.450 -0.312 -0.079
H -2.755 0.564 2.455
H -1.741 1.542 1.380
H -2.937 0.416 0.694
H 1.025 -1.914 -1.243
H 1.235 -2.094 0.485
H -0.226 -2.772 -0.293
H -1.694 -1.310 -1.224
H 0.049 1.563 -1.956
H 1.790 1.752 -1.548
H 1.189 0.246 -2.250
H 1.720 1.883 0.759
H 0.714 0.836 1.727

21
product, +2.4 kcal/mol relative to the reactant
C -2.026 0.847 1.467
S -1.248 -0.779 1.519
C -0.456 -0.802 -0.120
C 0.203 -2.172 -0.275
O -1.375 -0.549 -1.154
C 0.623 0.260 -0.259
C 0.938 0.812 -1.601
N 1.289 0.633 0.763
Br 3.527 2.578 0.311
H -2.621 0.925 2.373
H -1.286 1.643 1.457
H -2.675 0.922 0.599
H 0.719 -2.224 -1.233
H 0.917 -2.357 0.526
H -0.564 -2.945 -0.246
H -2.044 -1.241 -1.123
H 0.090 1.413 -1.930
H 1.840 1.417 -1.558
H 1.038 -0.002 -2.318
H 2.134 1.355 0.667
H 1.015 0.255 1.665

Changing bonds at start, saddle and product (Å; atoms numbered as listed): C6–Br9 2.05, 2.94, 3.76